Isomers, calculated energies in kcal/mol (electronic energies, gas phase; best shapes found; ±0.5 kcal/mol)

| isomer | energy |
|---|---|
| CO/C([O-])=C(\C)Cl | 0 |
| CO/C(C)=C(\[O-])Cl | 1 |
| [CH2-]OC(=O)C(C)Cl | 28 |
| C[C-](Cl)C1(O)CO1 | 45 |
| [CH2-][OH+]/C([O-])=C(\C)Cl | 69 |